Loss of hydrogen fluoride, calculated barrier and reaction energy (gas phase, no zero-point energy; products apart; closed-shell steps only; ±3 kJ/mol)

(barrier, reaction energy; kJ/mol)
CC(F)(C=N)CBr → C=C(C=N)CBr.F: 248, 50
C[C@@]12C[C@]1(F)CNN2 → CC12CC1=CNN2.F: 356, 186
O=NC(F)(Br)[SiH]1CCCC1 → F.O=NC(Br)=[Si]1CCCC1: 299, 63
CC(N)(F)O/C=N\O → CC(=N)O/C=N\O.F: 189, 45
NC/C(=C/O)OC(=O)F → F.O=C1NC/C(=C/O)O1: 117, -26
C/C=C\C(F)CC(=S)NC → CC=C=CCC(=S)NC.F: 316, 102
CC(O)(F)CCCCN → C=C(O)CCCCN.F: 221, 88
C=N[C@@H](/C=C/N)C[C@H](N)F → C=NC(/C=C/N)CC=N.F: 166, 73
CC(F)OCCF → C=COC(C)F.F: 278, 46
N[C@@H]1OC[C@@H](F)[C@H](S)[SiH2]1 → F.N[C@@H]1OC=C[C@H](S)[SiH2]1: 275, 50